Computed reactions and barriers (gas phase, electronic energies; products apart)

CC[C:3](C)([CH:2]=C=[CH2:1])[OH:4] → C([CH3:1])#[CH:2].CC[C:3](C)=[O:4] (fragmentation): broken C2–C3, O4–H5; formed C1–H5; barrier 42.2 ± 0.3 kcal/mol, reaction energy 9.4 ± 0.3 kcal/mol

C=[C:1]=[CH:2]C(C)(CC)[OH:3] → C=[CH:1][C@H:2]1[C@](C)(CC)[O:3]1 (rearrangement): broken O3–H4; formed C1–H4, C2–O3; barrier 59.2 ± 0.3 kcal/mol, reaction energy -2.1 ± 0.3 kcal/mol

C[C@@H]1C=C[C@@H:2](N=[CH2:1])[C:3]1=[O:4] → C[C@@H]1C=C[C:2]2=N[CH2:1][O:4][C@@H:3]12 (rearrangement): broken C2–H5; formed C1–O4, C3–H5; barrier 52.7 ± 0.6 kcal/mol, reaction energy -2.2 ± 0.6 kcal/mol

C=N[C@@H:1]1C=C[C@@H:2]([CH3:3])C1=O → C=N[C:1]1=CC=[CH:2]C1=O.[CH4:3] (loss of methane): broken C1–H4, C2–C3; formed C3–H4; barrier 77.2 ± 2.1 kcal/mol, reaction energy 18.7 ± 0.6 kcal/mol